Computed reactions, easiest found (gas phase, electronic energies; reactants and products apart; from a machine-learned potential)

O=CC1C=CCSC1

| product | barrier (kcal/mol) | reaction energy (kcal/mol) |
|---|---|---|
| O[C@H]1[C@H]2C=CSC[C@@H]12 | 41.6 ± 0.6 | +14.2 ± 0.6 |
| C=C(C=O)/C=C\CS | 56.8 ± 0.6 | +14.8 ± 0.6 |
| C1=CCSC=C1.C=O | 65.4 ± 2.1 | +24.8 ± 0.6 |
| O/C=C1\C=CCSC1 | 67.8 ± 0.6 | +2.6 ± 0.6 |
| O[C@@H]1[C@H]2C=C[C@@H]1CS2 | 79.8 ± 0.6 | -4.6 ± 0.6 |

CN1C2=C(S)C21.O=NC1(F)CS1

| product | barrier (kcal/mol) | reaction energy (kcal/mol) |
|---|---|---|
| C[N+]12[C-]=C(S)C1SC(F)(N=O)C2 | 33.3 ± 2.2 | -41.5 ± 0.9 |